Isomers, calculated energies in kJ/mol (electronic energies, gas phase; best shapes found)

COCCN/N=C(/C)N < COCCNNC(C)=N < C=C(N)NNCCOC < C=C([NH-])[NH2+]NCCOC < C=C([NH3+])[N-]NCCOC
0, 34 ± 3, 70 ± 3, 224 ± 3, 242 ± 3

O=C(O)[C@@H]1C(=O)OC[C@H]1Cl < O=C(O)[C@H]1COC(=O)[C@@H]1Cl < O=C(O)C1=C(O)OCC1Cl < O=C[C@@H](Cl)[C@@H](C=O)C(=O)O
0, 8 ± 3, 36 ± 3, 95 ± 3

O=C1CC(CCl)C1=O < O=C=C1OCCC1Cl < O=C=C1CC(Cl)CO1 < O=C=C1OCC1CCl < OC#COC/C=C/Cl
0, 54 ± 2, 59 ± 2, 144 ± 2, 263 ± 2

N=CC(N)=S < C=NC(N)=S < N=CC(=N)S < NC1=NC1S < NC1(S)C=N1 < NC1=CN1S
0, 26 ± 2, 66 ± 2, 143 ± 2, 186 ± 2, 338 ± 2

CC(C)(C)N1SC1=O < C=[S+]/N=C(\[O-])C(C)C < CC(C)(C)C12N=S1O2 < CC(C)(C)C(=O)N=S
0, 21 ± 9, 33 ± 9, 34 ± 9

C/C(=C/Cl)SC(N)=S < C=C1S[C@@H](N)S[C@H]1Cl < C/C(=C/Cl)SC(=N)S < CC(=S)C(Cl)S[C]N
0, 15 ± 2, 48 ± 2, 160 ± 2

O=C1CC(CO)C(=O)N1 < NC(=O)C1COC(=O)C1 < N=C(O)C1COC(=O)C1 < O=C1N[C@@]2(O)C[C@@H]1CO2 < NC(=O)C(C=O)CC=O < NC(=O)C1C=C(O)OC1 < N/C(O)=C1\COC(=O)C1
0, 10 ± 3, 61 ± 3, 80 ± 3, 91 ± 3, 104 ± 3, 109 ± 3

N=C/C=C/F < FC1C=CN1 < F[C@@H]1[C@H]2CN12 < FC1=[NH+][CH-]C1
0, 74 ± 1, 127 ± 1, 211 ± 1

CCC(C)(C=O)C(F)=S < CC/C(C)=C(\F)SC=O < C/C=C(\C)[C@@]1(F)S[C@H]1O < C=C(CC)[C@@]1(F)S[C@H]1O
0, 11 ± 3, 45 ± 3, 52 ± 3

CN(N)C(=S)C(=N)O < CN1[NH2+]NC([O-])=C1S < CN(N)/C(S)=C1\NO1 < C[NH+](N)/C([S-])=C1\NO1
0, 290 ± 2, 370 ± 2, 430 ± 2